[R]CC(=O)Cl with isoprene ([4+2] cycloaddition): computed barriers against R (electronic energies, gas phase; relative to separate molecules; lowest routes found; ±4 kJ/mol)

R = methoxymethyl: C=CC(=C)C.COCCC(=O)Cl → COCCC1(Cl)CC(C)=CCO1

| R | barrier (kJ/mol) | reaction energy (kJ/mol) |
|---|---|---|
| fluoro | 102 | -96 |
| methoxycarbonyl | 109 | -91 |
| fluoromethyl | 118 | -81 |
| isopropenyl | 122 | -81 |
| carboxymethyl | 123 | -78 |
| H | 126 | -81 |
| methoxymethyl | 126 | -77 |